Calculated relative energies of isomers, kJ/mol (gas phase, electronic energies; best shapes found; ±3 kJ/mol)

isomer,energy
C=C1CC(=O)C(F)N1C,0
CN1C(F)C(=O)C12CC2,147
C[N+]12[C-](F)C1(O)C21CC1,467

isomer,energy
CC(C)(Cl)/C=C/C#N,0
CC(C)(Cl)C1=CC1=N,195
C[C@]1(Cl)C[C@]12C=C2N,273

isomer,energy
C=NC1=CC(C)=NC1Cl,0
C=NC1N=C(C)C=C1Cl,7
C=NC1=CN=C(C)C1Cl,13
C=NC1(Cl)C=NC(C)=C1,26
C=NC1C(Cl)=CN=C1C,29
CC1=N[C@H]2CN3[C@@H]1[C@@]23Cl,104
CC1=N[C@H]2N3C[C@@H]1[C@@]23Cl,107

isomer,energy
C=C(Cl)/C(C)=C\C=C=S,0
CC1=C(Cl)CSC2=CC21,87
C=C(Cl)[C@@]1(C)[C@H]2C(=S)[C@H]21,96
C=C(Cl)[C@]1(C)C2=C(S)[C@@H]21,232

isomer,energy
FC#CC1=CC=CC1,0
C=CCC#CC#CF,143
C=C1CC1=C=C=CF,174
FC1=C=C=C2CC2C1,266

isomer,energy
CC(=C=CCl)/N=C\SN,0
C/C(C#CCl)=N/CSN,40
C=C(C#CCl)NCSN,62
CC(=C\[C]Cl)/N=C/SN,132

isomer,energy
CC[C@H]1OC(=O)C(=S)[C@@H]1CC,0
CC[C@H]1OC(=O)CC[C@H]1C=S,10
CC[C@@H](O)[C@H]1CCC(=O)C1=S,45
C/C=C/C1CCC(O)(O)C1=S,47
CC[C@H]1O[C@]2(O)CC[C@H]1C2=S,49
C/C=C\C1CCC(O)(O)C1=S,51
C/C=C\OC1(O)CCC=C1S,89
CC[C@H]1OSC2=C(O)CC[C@@H]21,97

isomer,energy
CC1NN(C)NC1=N,0
CC1NN(N)CC1=N,17
C[C@H]1NN2C[C@@]1(N)N2,86
C[C@H]1[NH2+]N2[CH-][C@@]1(N)N2,365

isomer,energy
O=CN1NCCC1O,0
N=CCC(O)/N=C\O,8
O=CCCN/N=C/O,88

isomer,energy
CCC(C)/N=C(/F)[SiH2]Cl,0
CC/C(C)=N\C(F)[SiH2]Cl,19
CC[C@]1(C)N[C@@]1(F)[SiH2]Cl,55